Calculated barriers (gas phase, electronic energies; ±0.5 kcal/mol)

reactant: [O+]#[C:2][CH2:1][CH2:3]c1ccccc1
product: [O+]#[C-:2].c1ccc([CH+:3][CH3:1])cc1
bonds: broken C1-C2, C3-H4; formed C1-H4
barrier: 44 kcal/mol

reactant: [O+]#[C:1]C[CH2:2]c1ccccc1
product: O=[CH:1]C[CH+:2]c1ccccc1
bonds: broken C2-H3; formed C1-H3
barrier: 48 kcal/mol


reactant: [O+]#[C:2][CH2:1]c1ccc(Cl)cc1
product: Clc1ccc([CH2+:1])cc1.[O+]#[C-:2]
bonds: broken C1-C2
barrier: 15 kcal/mol

reactant: [O+]#C[CH2:1][c:2]1ccc(Cl)cc1
product: O=C=[CH:1][CH:2]1C=C[C+](Cl)C=C1
bonds: broken C1-H3; formed C2-H3
barrier: 47 kcal/mol


reactant: O=[CH:2][CH2:1]C#[O+]
product: [O+]#C[CH3:1].[O+]#[C-:2]
bonds: broken C1-C2, C2-H3; formed C1-H3
barrier: 33 kcal/mol

reactant: [O+]#C[CH2:1]C=[O:2]
product: O=C=[CH:1]C=[OH+:2]
bonds: broken C1-H3; formed O2-H3
barrier: 44 kcal/mol

reactant: O=[CH:2][CH2:1]C#[O+]
product: O=C=[CH:1][C:2]#[O+].[H:3][H:4]
bonds: broken C1-H3, C2-H4; formed H3-H4
barrier: 80 kcal/mol

reactant: O=C[CH2:1]C#[O+:2]
product: O=C[CH:1]=C=[OH+:2]
bonds: broken C1-H3; formed O2-H3
barrier: 99 kcal/mol


reactant: [O+]#[C:2][CH2:1][CH2:3]F
product: [O+]#[C:2][CH:3](F)[CH3:1]
bonds: broken C1-C2, C3-H4; formed C1-H4, C2-C3
barrier: 42 kcal/mol

reactant: [O+]#C[CH2:1][CH2:2][F:3]
product: [FH:3].[O+]#C[CH:1]=[CH2:2]
bonds: broken C1-H4, C2-F3; formed F3-H4
barrier: 47 kcal/mol

reactant: [O+]#[C:2][CH2:1][CH2:3]F
product: F[CH+:3][CH3:1].[O+]#[C-:2]
bonds: broken C1-C2, C3-H4; formed C1-H4
barrier: 49 kcal/mol

reactant: F[CH2:3][CH2:1]C#[O+:2]
product: F[CH2:3][O+:2]=C=[CH2:1]
bonds: broken C1-C3; formed O2-C3
barrier: 70 kcal/mol

reactant: [O+]#C[CH2:1][CH2:2]F
product: [H:3][H:4].[O+]#C/[CH:1]=[CH:2]/F
bonds: broken C1-H3, C2-H4; formed H3-H4
barrier: 81 kcal/mol

reactant: FC[CH2:1]C#[O+:2]
product: FC[CH:1]=C=[OH+:2]
bonds: broken C1-H3; formed O2-H3
barrier: 102 kcal/mol


reactant: C[CH2:3][CH2:1][C:2]#[O+]
product: C[CH:3]([CH3:1])[C:2]#[O+]
bonds: broken C1-C2, C3-H4; formed C1-H4, C2-C3
barrier: 35 kcal/mol

reactant: C[CH2:3][CH2:1][C:2]#[O+]
product: C[CH+:3][CH3:1].[O+]#[C-:2]
bonds: broken C1-C2, C3-H4; formed C1-H4
barrier: 42 kcal/mol

reactant: C(C[CH3:3])[C:1]#[O+:2]
product: C1C[CH2:3][C:1]1=[OH+:2]
bonds: broken C3-H4; formed C1-C3, O2-H4
barrier: 82 kcal/mol

reactant: C[CH2:4][CH2:1][C:2]#[O+:3]
product: C[CH+:4][C:2](=[CH2:1])[OH:3]
bonds: broken C1-C4, C4-H5; formed C2-C4, O3-H5
barrier: 97 kcal/mol

reactant: CC[CH2:1]C#[O+:2]
product: CC[CH:1]=C=[OH+:2]
bonds: broken C1-H3; formed O2-H3
barrier: 97 kcal/mol


reactant: C([CH2:4][CH2:1][C:2]#[O+:3])#[CH:5]
product: C(=[CH2:4])=[CH:5][C:2]1=[O+:3][CH2:1]1
bonds: broken C1-C4; formed C1-O3, C2-C5
barrier: 42 kcal/mol

reactant: [O+]#C[CH2:1]C[C:2]#[CH:3]
product: [O+]#C[CH:1]1C[C:2]1=[CH2:3]
bonds: broken C1-H4; formed C1-C2, C3-H4
barrier: 48 kcal/mol

reactant: C(C[C:3]#[CH:4])[C:1]#[O+:2]
product: C1C[C+:3]2[C@@:1]13[O:2][C@@H:4]32
bonds: formed C1-C3, C1-C4, O2-C4
barrier: 73 kcal/mol

reactant: C([CH2:1][CH2:3][C:4]#[CH:5])#[O+:2]
product: C(=[CH2:1])=[O+:2][C:4]1=[CH:5][CH2:3]1
bonds: broken C1-C3; formed O2-C4, C3-C5
barrier: 79 kcal/mol

reactant: C(CC[C:1]#[O+:2])#[CH:3]
product: C1#[C:3][C:1](=[OH+:2])CC1
bonds: broken C3-H4; formed C1-C3, O2-H4
barrier: 80 kcal/mol


reactant: [CH2:1]([C:2]#[O+:3])[Cl:4]
product: [CH2:1]1[C:2]([Cl:4])=[O+:3]1
bonds: broken C1-Cl4; formed C1-O3, C2-Cl4
barrier: 53 kcal/mol


reactant: C[Si:3](C)(C)[CH2:1]C#[O+:2]
product: C[Si:3](C)(C)[O+:2]=C=[CH2:1]
bonds: broken C1-Si3; formed O2-Si3
barrier: 33 kcal/mol

reactant: C[Si:2](C)([CH2:1]C#[O+])[CH3:3]
product: C[Si:2](C)=[CH:1]C#[O+].[CH4:3]
bonds: broken C1-H4, Si2-C3; formed C3-H4
barrier: 48 kcal/mol

reactant: C[Si:3](C)([CH2:1][C:2]#[O+])[CH3:4]
product: C[Si:3](C)([CH2:1][CH3:4])[C:2]#[O+]
bonds: broken C1-C2, Si3-C4; formed C1-C4, C2-Si3
barrier: 49 kcal/mol